Computed reactions, easiest found (gas phase, no zero-point energy; reactants and products apart; closed-shell steps only; from a machine-learned potential)

Reactant: C=C(C)[C@H](Cl)[C@@](C)(O)BC
Product: C=C(C)C(Cl)[BH-](C)C(C)=[OH+]
Barrier: 19 ± 1 kcal/mol
Reaction energy: 7 ± 1 kcal/mol

Reactant: C=C(C)[C@H](Cl)[C@@](C)(O)BC
Product: CB1C=C(C)[C@H](Cl)[C@@]1(C)O.[H][H]
Barrier: 27 ± 1 kcal/mol
Reaction energy: 2 ± 1 kcal/mol

Reactant: C=C(C)[C@H](Cl)[C@@](C)(O)BC
Product: BC.C=C(C)C(Cl)C(=C)O
Barrier: 31 ± 1 kcal/mol
Reaction energy: 31 ± 1 kcal/mol

Reactant: C=C(C)[C@H](Cl)[C@@](C)(O)BC
Product: CC1(C)C[BH-]2[OH+]C2(C)C1Cl
Barrier: 36 ± 1 kcal/mol
Reaction energy: -12 ± 1 kcal/mol

* * *

Reactant: CCC(N)(OC)[SiH2]CCS
Product: CCC(=N)[SiH2]CCS.CO
Barrier: 50 ± 1 kcal/mol
Reaction energy: 11 ± 1 kcal/mol

Reactant: CCC(N)(OC)[SiH2]CCS
Product: CC/C(N)=[SiH]/CCS.CO
Barrier: 58 ± 1 kcal/mol
Reaction energy: 33 ± 1 kcal/mol

Reactant: CCC(N)(OC)[SiH2]CCS
Product: CCC([NH3+])(OC)[SiH-]CCS
Barrier: 61 ± 1 kcal/mol
Reaction energy: 45 ± 1 kcal/mol

Reactant: CCC(N)(OC)[SiH2]CCS
Product: C=C[SiH2]C(N)(CC)OC.S
Barrier: 70 ± 1 kcal/mol
Reaction energy: 19 ± 1 kcal/mol

Reactant: CCC(N)(OC)[SiH2]CCS
Product: CCC(=O)[SiH2]CCS.CN
Barrier: 70 ± 1 kcal/mol
Reaction energy: 4 ± 1 kcal/mol

Reactant: CCC(N)(OC)[SiH2]CCS
Product: CCS[SiH2]C(N)(CC)OC
Barrier: 73 ± 1 kcal/mol
Reaction energy: -17 ± 1 kcal/mol

Reactant: CCC(N)(OC)[SiH2]CCS
Product: C[CH-]C([NH3+])(OC)[SiH2]CCS
Barrier: 75 ± 1 kcal/mol
Reaction energy: 74 ± 1 kcal/mol

* * *

Reactant: O=C1OC[C@H]2O[C@@]12O
Product: O=C1OCC(O)C1=O
Barrier: 45 ± 1 kcal/mol
Reaction energy: -12 ± 1 kcal/mol

Reactant: O=C1OC[C@H]2O[C@@]12O
Product: O=C1COC(=O)C1O
Barrier: 50 ± 2 kcal/mol
Reaction energy: -15 ± 1 kcal/mol

Reactant: O=C1OC[C@H]2O[C@@]12O
Product: O=CC1(O)COC1=O
Barrier: 59 ± 1 kcal/mol
Reaction energy: -2 ± 1 kcal/mol

Reactant: O=C1OC[C@H]2O[C@@]12O
Product: O=C1OC=CC1(O)O
Barrier: 70 ± 1 kcal/mol
Reaction energy: -12 ± 1 kcal/mol

Reactant: O=C1OC[C@H]2O[C@@]12O
Product: O=C1OCCOC1=O
Barrier: 81 ± 1 kcal/mol
Reaction energy: -18 ± 1 kcal/mol

* * *

Reactant: C=C(O)C1(C)CCN1C
Product: C=NCC/C(C)=C(\C)O
Barrier: 47 ± 1 kcal/mol
Reaction energy: -5 ± 1 kcal/mol

Reactant: C=C(O)C1(C)CCN1C
Product: C=NCC/C(C)=C(/C)O
Barrier: 48 ± 1 kcal/mol
Reaction energy: -5 ± 1 kcal/mol

Reactant: C=C(O)C1(C)CCN1C
Product: C=C.C=C(O)/C(C)=N\C
Barrier: 70 ± 2 kcal/mol
Reaction energy: 20 ± 1 kcal/mol

Reactant: C=C(O)C1(C)CCN1C
Product: C=C=O.CC1CCN1C
Barrier: 98 ± 1 kcal/mol
Reaction energy: 22 ± 1 kcal/mol

* * *

Reactant: CC1=C(F)S1.N=CC1CC1
Product: CC(/[NH+]=C/C1CC1)=C(\F)[S-]
Barrier: 14 ± 2 kcal/mol
Reaction energy: -58 ± 1 kcal/mol

Reactant: CC1=C(F)S1.N=CC1CC1
Product: C[C-]1[S+]2NC(C3CC3)C12F
Barrier: 23 ± 1 kcal/mol
Reaction energy: 0 ± 1 kcal/mol

* * *

Reactant: C=C1C[C@H]2NC[C@@H]1[C@](O)(F)O2
Product: C=C1C[C@H]2NC[C@@H]1C(=O)O2.F
Barrier: 37 ± 1 kcal/mol
Reaction energy: 2 ± 1 kcal/mol

Reactant: C=C1C[C@H]2NC[C@@H]1[C@](O)(F)O2
Product: C=C1C[C@H](O)NC[C@@H]1C(=O)F
Barrier: 48 ± 1 kcal/mol
Reaction energy: -2 ± 1 kcal/mol

Reactant: C=C1C[C@H]2NC[C@@H]1[C@](O)(F)O2
Product: CC1=CCNC(OC(=O)F)C1
Barrier: 51 ± 1 kcal/mol
Reaction energy: -8 ± 1 kcal/mol

Reactant: C=C1C[C@H]2NC[C@@H]1[C@](O)(F)O2
Product: C=C(C)[C@@H]1CN=CO[C@@]1(O)F
Barrier: 68 ± 1 kcal/mol
Reaction energy: 7 ± 1 kcal/mol

Reactant: C=C1C[C@H]2NC[C@@H]1[C@](O)(F)O2
Product: C=C1CCNC(OC(=O)F)C1
Barrier: 91 ± 1 kcal/mol
Reaction energy: -7 ± 1 kcal/mol

* * *

Reactant: C#CC(C)(C=O)/N=C(\Br)CF
Product: Br.C#CC(C)(C=O)N=C=CF
Barrier: 50 ± 1 kcal/mol
Reaction energy: 36 ± 1 kcal/mol

* * *

Reactant: C/C(N)=N\[SiH3].N#CC1(N)C=N1
Product: C/C(=N\[SiH3])NC(=N)C1(N)C=N1
Barrier: 56 ± 1 kcal/mol
Reaction energy: -17 ± 1 kcal/mol

* * *

Reactant: Br/C=C\C1=CC1.C[SiH](S)N=O
Product: C[Si@H](N=O)S[C@H](Br)C=C1CC1
Barrier: 27 ± 2 kcal/mol
Reaction energy: -33 ± 2 kcal/mol

Reactant: Br/C=C\C1=CC1.C[SiH](S)N=O
Product: C[Si@](S)(N=O)[C@@H](Br)C=C1CC1
Barrier: 28 ± 2 kcal/mol
Reaction energy: -46 ± 2 kcal/mol

Reactant: Br/C=C\C1=CC1.C[SiH](S)N=O
Product: C[Si@](S)(N=O)[C@H]1C/C1=C/CBr
Barrier: 30 ± 2 kcal/mol
Reaction energy: -50 ± 2 kcal/mol

* * *

Reactant: C[C@H]1[C@@H]2C[C@]12N=O
Product: C/C=C/CC#[N+][O-]
Barrier: 23 ± 1 kcal/mol
Reaction energy: -29 ± 1 kcal/mol

Reactant: C[C@H]1[C@@H]2C[C@]12N=O
Product: CC1C=C/C1=N\O
Barrier: 47 ± 1 kcal/mol
Reaction energy: -30 ± 1 kcal/mol

* * *

Reactant: CSC(=S)[C@H]1O[C@@H]1O
Product: CSC(=S)C(O)C=O
Barrier: 38 ± 1 kcal/mol
Reaction energy: -17 ± 1 kcal/mol

Reactant: CSC(=S)[C@H]1O[C@@H]1O
Product: CSC1=COC(O)S1
Barrier: 48 ± 1 kcal/mol
Reaction energy: -12 ± 1 kcal/mol

Reactant: CSC(=S)[C@H]1O[C@@H]1O
Product: CS/C(S)=C/C(=O)O
Barrier: 52 ± 2 kcal/mol
Reaction energy: -34 ± 1 kcal/mol

Reactant: CSC(=S)[C@H]1O[C@@H]1O
Product: CS/C(S)=C1\OC1O
Barrier: 61 ± 1 kcal/mol
Reaction energy: 19 ± 1 kcal/mol

* * *

Reactant: NNC(O)CF
Product: NN.O=CCF
Barrier: 43 ± 1 kcal/mol
Reaction energy: 19 ± 1 kcal/mol

Reactant: NNC(O)CF
Product: NN/C=C\F.O
Barrier: 58 ± 1 kcal/mol
Reaction energy: 17 ± 1 kcal/mol

Reactant: NNC(O)CF
Product: N.NC(=O)CF
Barrier: 61 ± 1 kcal/mol
Reaction energy: -35 ± 1 kcal/mol

Reactant: NNC(O)CF
Product: N/N=C\CF.O
Barrier: 64 ± 1 kcal/mol
Reaction energy: 8 ± 1 kcal/mol

Reactant: NNC(O)CF
Product: CC(=O)NN.F
Barrier: 69 ± 1 kcal/mol
Reaction energy: -19 ± 1 kcal/mol

Reactant: NNC(O)CF
Product: C=C(O)NN.F
Barrier: 71 ± 1 kcal/mol
Reaction energy: 6 ± 1 kcal/mol

Reactant: NNC(O)CF
Product: NNC(=O)CF.[H][H]
Barrier: 78 ± 1 kcal/mol
Reaction energy: 8 ± 1 kcal/mol